Calculated reaction energies (gas phase, electronic energies; products apart; closed-shell steps only; machine-learned potential, ±0.5 kcal/mol)

From C/N=C/CC(C)(C)C
* C=C(C)C.C=CNC, reaction energy 26.6 kcal/mol

---

From C/N=C\CS(C)=O
* C[N-]/C=C/[S+](C)O, reaction energy 16.9 kcal/mol  ([1,3] hydrogen shift)
* [CH2-][S+](O)C/C=N\C, reaction energy 28.2 kcal/mol  ([1,3] hydrogen shift)